Reactions found by calculation (gas phase, electronic energies; relative to the pair in contact; products in contact; closed-shell steps only)

O=[C:2]([CH3:1])[O:3][OH:4].[O-]N=[O:5]>>O=N[O:5][CH3:1].O=[C:2]([O-:3])[OH:4]
broken C1–C2, O3–O4; formed C1–O5, C2–O4
reaction energy -63.2 ± 0.6 kcal/mol; barrier 40.5 ± 2.1 kcal/mol


CP(C)C[C:1](OO)=[O:2].O=P(O)([O-:3])[OH:4]>>CP(C)C[C:1](OO)([OH:2])[O:3]P([O-])(O)=[O:4]
broken O4–H5; formed C1–O3, O2–H5
reaction energy 1.9 ± 0.9 kcal/mol; barrier 13.2 ± 0.9 kcal/mol

CP(C)C[C:1](=O)[O:2]O.O=P([O-])(O)[OH:3]>>CP(C)C[C:1](=O)[O:3]P(=O)([O-])O.O[OH:2]
broken C1–O2, O3–H4; formed C1–O3, O2–H4
reaction energy -2.0 ± 0.9 kcal/mol; barrier 48.9 ± 0.9 kcal/mol


CS(=O)(=O)C[C:1](OO)=[O:2].[N+](=[N-:3])=[N-:4]>>CS(=O)(=O)C[C:1]1(OO)[O:2][N:3]=N[N-:4]1
formed C1–N4, O2–N3
reaction energy 23.6 ± 0.9 kcal/mol; barrier 27.3 ± 0.9 kcal/mol